Loss of hydrogen chloride: 6 computed examples (gas phase, no zero-point energy; ±0.7 kcal/mol)

barrier in kcal/mol
CNC(=O)C(N)Cl | CNC(=O)C=N.Cl | 26
CC(Cl)C(C)(C)CO | C=CC(C)(C)CO.Cl | 50
C=CN1[C@H](F)CC[C@@]1(Cl)CO | C=CN1C(CO)=CCC1F.Cl | 33
N=C=C(/C=C1/CCS1)C(O)Cl | Cl.N=C=C(C=O)/C=C1/CCS1 | 23
C=C=CC[C@]1(Cl)CO[C@@H](C)O1 | C=C=C/C=C1/COC(C)O1.Cl | 37
NCC(=O)NCCl | C=NC(=O)CN.Cl | 38